Calculated relative energies of isomers, kcal/mol (electronic energies, gas phase; best shapes found; machine-learned potential)

isomer,energy
O=C1C=COC1(S)Br,0.0
O=C/C=C(\O)C(=S)Br,0.5 ± 0.6
O=CCC(=O)C(=S)Br,4.8 ± 0.6
O=CCC1(Br)SC1=O,8.1 ± 0.6
O=CCC12O[S+]1[C-]2Br,34.8 ± 0.6
C=COSC(Br)=C=O,34.9 ± 0.6

isomer,energy
CC1=C(/C=C\N)CC1,0.0
C=C1CCC1/C=C/N,6.9 ± 0.6
C=C1CCC1/C=C\N,6.9 ± 0.6
C[C@@]12CC[C@@H]1[C@H]2C=N,10.1 ± 0.6

isomer,energy
O=C1CNC(=O)OC1,0.0
O=CC1CNC(=O)O1,0.8 ± 0.6
O=c1[nH]cc(CO)o1,3.9 ± 0.6
O=C1NCC2(CO2)O1,17.1 ± 0.6
O=C=NCC1(O)CO1,28.9 ± 0.6
OC1=NCC2(CO2)O1,31.8 ± 0.6

isomer,energy
C=C=C[C@@]12N[C@]1(F)CCC2=O,0.0
C#C/C=C1\[C@@H]2CC[C@@]1(F)NO2,39.4 ± 2.1
C=C=CC1=C2CCC1(F)NO2,98.7 ± 2.1